Calculated relative energies of isomers, kcal/mol (gas phase, no zero-point energy; best shapes found; from a machine-learned potential)

isomer,energy
CCC1=CC(=N)C(C)C1,0.0
CCC/C(=C\C#N)CC,3.4 ± 0.6
CC[C@@H]1C[C@H](C)[C@@H]1C#N,8.2 ± 0.6
CC[C@@H]1[C@@H](C#N)[C@@H]1CC,12.4 ± 0.6
CC/C=C(\C=C=N)CC,29.8 ± 0.6
CCCC(=C=C=N)CC,43.3 ± 0.6

---

isomer,energy
NCC1OCCCP1O,0.0
N/C=C/P(O)CCCO,6.9 ± 0.6
C=CCP(O)C(O)CN,12.0 ± 0.6
NCCOCCCP=O,12.5 ± 0.6
NC/C=[P+](/[O-])CCCO,13.2 ± 0.7
C=CCOC(CN)PO,27.4 ± 0.6

---

isomer,energy
CC(F)(CC=N)N=N,0.0
N[C@@H]1C[C@@]2(F)CN2N1,10.5 ± 0.6
N=CCC1(F)CN1N,20.4 ± 0.6
N=CCC1(F)[CH-]N1[NH3+],74.4 ± 0.6

---

isomer,energy
CC1[SiH2]SC1(C)C,0.0
C/C=C(\C)CS[SiH3],13.0 ± 0.5
C[C@@H]([SiH3])[C@@]1(C)CS1,26.8 ± 0.5
C/C(=C/S)C(C)[SiH3],28.6 ± 0.5
C/C(=C\S)C(C)[SiH3],29.2 ± 0.5
C/C([SiH3])=C(/C)CS,29.9 ± 0.5
C=C(CS)C(C)[SiH3],30.5 ± 0.5

---

isomer,energy
CC1OCCC=CC1=O,0.0
C=C/C=C\C(O)C(C)=O,6.3 ± 0.4
CC1=C(O)C=CCCO1,8.6 ± 0.4
CC1OCC=CC=C1O,9.7 ± 0.4
C=C=C(O)/C=C\CCO,36.8 ± 0.4

---

isomer,energy
C/C=C(/Br)C#CCCl,0.0
C=CC(Br)C#CCCl,4.9 ± 0.6
C=C=C1[C@@H](Br)[C@H]1CCl,17.6 ± 0.6
C[C@@H]1C(=C=CCl)[C@@H]1Br,19.3 ± 0.6

---

isomer,energy
C[SiH2]C1=C[C@@H](N)C[C@@]1(C)N,0.0
C[SiH2]/C(=C/C(C)N)C(C)=N,11.3 ± 0.7
C[SiH2]/C=C/C(N)CC(C)=N,12.3 ± 0.7
C[SiH2][C@@H]1[C@H]2N[C@H]2C[C@@]1(C)N,16.4 ± 0.7

---

isomer,energy
C/N=C1/C(Br)OCCC1(C)C,0.0
CC1=C(N(C)C)C(Br)OCC1,3.7 ± 0.8
C/C(CCBr)=C(/C=O)N(C)C,10.4 ± 0.8
CC(CC=O)/C(=C\Br)N(C)C,12.7 ± 0.8
CC1=C(N(C)C)[C-](Br)[OH+]CC1,79.1 ± 0.8

---

isomer,energy
C=C1C=CC(=O)SC1,0.0
C=C(C=C=C=O)CS,42.4 ± 0.6
CC12C=C1C(=O)SC2,46.7 ± 0.6
C=C(C=C=C=S)CO,48.0 ± 0.6
C=C1C=C=C(O)SC1,51.3 ± 0.6

---

isomer,energy
[C-]#[N+]C1(C)C=CCC1,0.0
CC12CCC=C1C=N2,24.1 ± 0.6
CC12CC=CC1=CN2,25.4 ± 0.6
CC1=NC=C=CCC1,27.0 ± 0.6